Calculated relative energies of isomers, kcal/mol (electronic energies, gas phase; best shapes found; from a machine-learned potential)

| isomer | energy |
|---|---|
| CC(=O)O/N=C/N(C)C | 0 |
| C=C(O)O/N=C/N(C)C | 23 ± 1 |
| C=[N+](C)C[N-]OC(C)=O | 68 ± 2 |

| isomer | energy |
|---|---|
| O=C=CCC1CCCC1=O | 0 |
| O=C1CCCC12C/C2=C\O | 22 ± 1 |
| O=C1CCCC1CC#CO | 29 ± 1 |
| OC#CCC1CCC=C1O | 41 ± 1 |
| OC1=C=C[C@H]2CCC[C@@H]2O1 | 43 ± 1 |
| C=C=C(O)OC1=CCCC1 | 44 ± 1 |
| C=CC(CC#CO)C(=C)O | 60 ± 1 |
| OC1=C=C[C@H]2CCC[C@]12O | 70 ± 1 |